Easiest reactions found, calculated (gas phase, no zero-point energy; reactants and products apart; ±0.6 kcal/mol)

product, barrier, reaction energy (kcal/mol)

# C=NC(N)C=O.CC1=CCO1
C[C@@H]1OC[C@H]1C/N=C(\N)C=O	26	-42
C[C@@H]1OC[C@H]1C/N=C(/N)C=O	28	-36
C=N/C(N)=C\OC1(C)CCO1	30	-21
C=N[C@@H](N)CO[C@@]1(C)C=CO1	42	-11
C=C1OC[C@@H]1N(C)[C@@H](N)C=O	51	-18

# CN(C)C(N)(O)O
CN(C)C(N)=O.O	28	-10
CNC.NC(=O)O	34	-7
CN(C)C(=O)O.N	36	-13
CN(C)C(=N)O.O	38	4
CNC.N=C(O)O	48	11